Calculated reactions (electronic energies, gas phase; reactants and products apart; closed-shell steps only; machine-learned potential)

reactant: C[CH:1]([NH:2]O)[O:3]N
product: C/[CH:1]=[N:2]\O.N[OH:3]
bonds: broken C1–O3, N2–H4; formed O3–H4
barrier: 237 ± 2 kJ/mol
reaction energy: 36 ± 2 kJ/mol

reactant: C[CH:1](ON)[NH:2][OH:3]
product: C[C:1](ON)=[NH:2].[OH2:3]
bonds: broken C1–H4, N2–O3; formed O3–H4
barrier: 280 ± 2 kJ/mol
reaction energy: -144 ± 2 kJ/mol

reactant: NO[CH:2]([CH3:1])[NH:3][OH:4]
product: NO[CH:2]([NH:3][CH3:1])[OH:4]
bonds: broken C1–C2, N3–O4; formed C1–N3, C2–O4
barrier: 346 ± 2 kJ/mol
reaction energy: -132 ± 2 kJ/mol

reactant: CC1C=N[CH2:1]C(=[S:2])C1
product: CC1C=N[CH:1]=C([SH:2])C1
bonds: broken C1–H3; formed S2–H3
barrier: 233 ± 2 kJ/mol
reaction energy: -1 ± 2 kJ/mol

reactant: CC1C=NCC(=[S:1])[CH2:2]1
product: CC1C=NCC([SH:1])=[CH:2]1
bonds: broken C2–H3; formed S1–H3
barrier: 244 ± 2 kJ/mol
reaction energy: 4 ± 2 kJ/mol

reactant: S=C1C[CH:2]([CH3:1])C=N[CH2:3]1
product: S=C1C[CH:2]=CN=[CH:3]1.[CH4:1]
bonds: broken C1–C2, C3–H4; formed C1–H4
barrier: 319 ± 2 kJ/mol
reaction energy: 70 ± 2 kJ/mol

reactant: CC1CC(=S)C[N:2]=[CH:1]1
product: CC1CC(=S)C[NH:2][C:1]1
bonds: broken C1–H3; formed N2–H3
barrier: 333 ± 2 kJ/mol
reaction energy: 149 ± 2 kJ/mol

reactant: C#C[C:1]1([CH3:2])OCC[BH:3]1
product: C#C[C:1]1=[O+]CC[BH2-:3][CH2:2]1
bonds: broken C1–B3, C2–H4; formed C2–B3, B3–H4
barrier: 124 ± 2 kJ/mol
reaction energy: 79 ± 2 kJ/mol

reactant: C#CC1(C)O[CH2:2]C[BH:1]1
product: C#CC1(C)[O+]=[CH:2]C[BH2-:1]1
bonds: broken C2–H3; formed B1–H3
barrier: 153 ± 2 kJ/mol
reaction energy: 97 ± 2 kJ/mol

reactant: C#CC1(C)B[CH2:1]C[O:2]1
product: C#CC1(C)[BH-]=[CH:1]C[OH+:2]1
bonds: broken C1–H3; formed O2–H3
barrier: 235 ± 2 kJ/mol
reaction energy: 189 ± 2 kJ/mol

reactant: C#C[C:1]1([CH3:2])BCC[O:3]1
product: C#C[C:1](BCC[OH:3])=[CH2:2]
bonds: broken C1–O3, C2–H4; formed O3–H4
barrier: 277 ± 2 kJ/mol
reaction energy: 17 ± 2 kJ/mol

reactant: C[C:3]1([C:2]#[CH:1])BCC[O:4]1
product: C[C:3]12BCC[O:4][C:2]1=[CH:1]2
bonds: broken C3–O4; formed C1–C3, C2–O4
barrier: 324 ± 9 kJ/mol
reaction energy: 108 ± 2 kJ/mol

reactant: COC(=[CH2:1])[NH:2]O.ClC1([N:4]=[S:3])CS1
product: CO/C([CH2:1][S:3][NH:4]C1(Cl)CS1)=[N:2]/O
bonds: broken N2–H5; formed C1–S3, H5–N4
barrier: -7 ± 4 kJ/mol
reaction energy: -211 ± 4 kJ/mol

reactant: COC(=[CH2:1])[NH:2]O.ClC1([N:4]=[S:3])CS1
product: CO/C([CH2:1][N:4](C1(Cl)CS1)[SH:3])=[N:2]\O
bonds: broken N2–H5; formed C1–N4, H5–S3
barrier: 43 ± 4 kJ/mol
reaction energy: -169 ± 4 kJ/mol